Calculated reaction energies (gas phase, electronic energies; products apart; closed-shell steps only; ±0.03 eV)

Reactions of CC1=CCCC1CON

| product | reaction energy (eV) | kind |
|---|---|---|
| C[C@@]12CCC[C@@H]1CON2 | -0.69 |  |
| C[C@@H]1[C@@H]2CC[C@H]1NOC2 | -0.51 |  |
| NCC1=CCCC1CO | -1.46 |  |
| CC1=CCCC1C=O.N | -1.45 | loss of ammonia |

Reactions of CCN(C)C=C=C(N)SC

| product | reaction energy (eV) | kind |
|---|---|---|
| CC[NH+](C)C=C=C([NH-])SC | 1.31 | [1,5] hydrogen shift |
| CCN(C)/C=C\C(=N)SC | -0.89 | [1,3] hydrogen shift |
| CCN(C)C=C=C=N.CS | 0.90 | loss of methanethiol |
| C=S.CCN(C)CC#CN | 1.57 |  |
| C/N=C\C=C(/N)SC.C=C | 0.17 | loss of ethylene |

Reactions of C#C[C@@H]1O[C@@H]1N

| product | reaction energy (eV) | kind |
|---|---|---|
| C#CC(O)C=N | -0.44 |  |
| C#CC(=O)CN | -0.80 |  |
| C=C=COC=N | -0.50 |  |
| NC1C=C=CO1 | 0.77 | [1,3] shift of a group |